Addition, calculated (electronic energies, gas phase; relative to separate molecules; closed-shell steps only; machine-learned potential)

barrier, reaction energy in kcal/mol
O=S(=O)(Cl)CC1CC1.S>>O=S(O)(S)(Cl)CC1CC1  44.0 ± 0.6  38.6 ± 0.6
C#CCCS(=O)(=O)Cl.C#N>>C=NC=C=CCS(=O)(=O)Cl  43.7 ± 0.7  -3.2 ± 0.7
CSCS(=O)(=O)Cl.P>>CSC[SH](=O)(Cl)OP  72.3 ± 0.6  36.5 ± 0.6
C=COC.CS(=O)(=O)Cl>>C=S(=O)(Cl)OCCOC  71.5 ± 0.7  34.9 ± 0.6
BO.CC#CCS(=O)(=O)Cl>>CC#CC[SH](=O)(Cl)OBO  26.0 ± 0.9  8.0 ± 0.7
CNC(C)(S)Br.O=C(F)S>>CN([C@](C)(S)Br)[C@@](O)(F)S  44.8 ± 0.7  6.4 ± 0.7
C=C(C=O)SC.CCC(Br)OBr>>CS/C(=C/O)C[C@H](C)[C@@H](Br)OBr  58.4 ± 0.8  -12.9 ± 0.8
C=P.O=S(=O)(Cl)CCc1ccccc1>>C=PO[SH](=O)(Cl)CCc1ccccc1  52.5 ± 1.0  30.8 ± 1.0
C#N.CC(C)(C)CS(=O)(=O)Cl>>CC(C)(C)CS(=O)(O)(Cl)C#N  55.2 ± 0.8  45.4 ± 0.8
C[Si](C)(C)CS(=O)(=O)Cl.[SiH4]>>C[Si](C)(C)C[SH](=O)(Cl)O[SiH3]  43.8 ± 0.7  16.2 ± 0.7
C=C(C)CS(=O)(=O)Cl.P>>CC(C)(P)CS(=O)(=O)Cl  44.4 ± 2.1  -21.9 ± 0.6
N#CCS(=O)(=O)Cl.c1ccoc1>>O=S(=O)(Cl)C=C=NC1C=COC1  36.7 ± 0.8  15.8 ± 0.8
CC(=O)CCS(=O)(=O)Cl.P>>CC(CCS(=O)(=O)Cl)OP  65.4 ± 0.7  -15.7 ± 0.7
CC(C)CS(=O)(=O)Cl.CS>>CSS(=O)(O)(Cl)CC(C)C  41.9 ± 0.7  34.6 ± 0.7
CS(=O)(=O)Cl.NN>>CS(=O)(O)(Cl)NN  47.1 ± 0.6  35.5 ± 0.5